Calculated reaction energies (electronic energies, gas phase; products apart; closed-shell steps only; ±0.6 kcal/mol)

Reactant: CC#CC(C)(Cl)ON
Product: C=C(C#CC)ON.Cl
Reaction energy: 17.6 kcal/mol

Reactant: CC#CC(C)(Cl)ON
Product: C=C=C=C(C)ON.Cl
Reaction energy: 25.2 kcal/mol

Reactant: CC#CC(C)(Cl)ON
Product: CC=C=C(C)Cl.N=O
Reaction energy: 28.5 kcal/mol

Reactant: CC#CC(C)(Cl)ON
Product: C=C=C=C(C)Cl.NO
Reaction energy: 28.0 kcal/mol

Reactant: C/C(=C\[SiH3])C(C)C
Product: C=C(C[SiH3])C(C)C
Reaction energy: 0.8 kcal/mol

Reactant: C/C(=C\[SiH3])C(C)C
Product: C[C@@H]1C[C@]1(C)C[SiH3]
Reaction energy: 7.9 kcal/mol

Reactant: C=NNOOC(O)CC
Product: C=NN=O.CCC=O.O
Reaction energy: -26.6 kcal/mol

Reactant: C=NNOOC(O)CC
Product: C=NNOO.CCC=O
Reaction energy: 17.8 kcal/mol